Easiest reactions found, calculated (electronic energies, gas phase; reactants and products apart; machine-learned potential)

From CC1=CC1C.OCNP1CC1
→ C[C@@H]1C[C@@H]1C.O/C=N\P1CC1: activation energy 141 ± 3 kJ/mol   reaction energy -156 ± 3 kJ/mol

From C=C=C=NC(C)(Cl)SCC
→ C=C(Cl)[C]/N=C(/C)SCC: activation energy 126 ± 3 kJ/mol   reaction energy -2 ± 3 kJ/mol  ([1,4] shift of a group)
→ C=C=C/N=C(/C)Cl.CC=S: activation energy 150 ± 3 kJ/mol   reaction energy 22 ± 3 kJ/mol
→ C=C(Cl)SCC.C=CC#N: activation energy 153 ± 3 kJ/mol   reaction energy -79 ± 3 kJ/mol
→ C=C=C=NC(=C)SCC.Cl: activation energy 159 ± 3 kJ/mol   reaction energy 61 ± 3 kJ/mol  (loss of hydrogen chloride)
→ CCS/C(C)=N\C#CCCl: activation energy 161 ± 3 kJ/mol   reaction energy -54 ± 3 kJ/mol  ([1,5] shift of a group)

From CC(N)C#CCl
→ CC1[C-]=C(Cl)[NH2+]1: activation energy 228 ± 2 kJ/mol   reaction energy 197 ± 2 kJ/mol  (ring closure (ring of 4))
→ C#CCl.CC=N: activation energy 288 ± 2 kJ/mol   reaction energy 89 ± 2 kJ/mol
→ C=CC#CCl.N: activation energy 307 ± 2 kJ/mol   reaction energy 61 ± 2 kJ/mol  (loss of ammonia)
→ CC1N/C1=C/Cl: activation energy 355 ± 2 kJ/mol   reaction energy 2 ± 2 kJ/mol

From CP(C)C(S)Cl.O=N/C(Cl)=C/O
→ CP(C)[C@@H](Cl)S[C@H](O)/C(Cl)=N\O: activation energy 62 ± 4 kJ/mol   reaction energy -117 ± 4 kJ/mol  (addition)
→ CP(C)[C@@](S)(Cl)[C@@H](O)/C(Cl)=N\O: activation energy 167 ± 4 kJ/mol   reaction energy -107 ± 4 kJ/mol  (addition)
→ CP(C[C@@H](O)/C(Cl)=N\O)[C@@H](S)Cl: activation energy 186 ± 4 kJ/mol   reaction energy -108 ± 4 kJ/mol  (addition)
→ CP(C)C(Cl)SN=O.O/C=C\Cl: activation energy 200 ± 4 kJ/mol   reaction energy 6 ± 4 kJ/mol
→ CP(C)[C@@H](Cl)O/N=C(/Cl)[C@@H](O)S: activation energy 235 ± 9 kJ/mol   reaction energy -86 ± 4 kJ/mol